Lowest calculated barriers found (gas phase, electronic energies; reactants and products apart; closed-shell steps only; from a machine-learned potential)

C=C1OCNC[C@@]1(C)[C@H](C)O
  C[C@H](O)[C@]1(C)CNCCC1=O   activation energy 49.1 ± 0.8 kcal/mol, ΔE = -16.0 ± 0.8 kcal/mol


CC1NCCO1.O=C1CN=C1F
  CC1OCCN1C(=O)C/N=C/F   activation energy 24.2 ± 0.8 kcal/mol, ΔE = -43.6 ± 0.8 kcal/mol


FC#C/C=C\S
  FC=C=CC=S   activation energy 26.1 ± 0.4 kcal/mol, ΔE = -12.4 ± 0.4 kcal/mol
  F[C]/C=C/C=S   activation energy 38.2 ± 2.0 kcal/mol, ΔE = +31.8 ± 2.1 kcal/mol


CC(CO)(CO)CC=O
  C[C@@]1(CO)CO[C@H](O)C1   activation energy 39.8 ± 0.4 kcal/mol, ΔE = -8.4 ± 0.4 kcal/mol
  C=C(CO)CO.C=CO   activation energy 63.7 ± 0.4 kcal/mol, ΔE = +34.3 ± 0.4 kcal/mol
  CC(/C=C/O)(CO)CO   activation energy 70.2 ± 0.4 kcal/mol, ΔE = +9.6 ± 0.4 kcal/mol
  CC(/C=C\O)(CO)CO   activation energy 75.7 ± 0.4 kcal/mol, ΔE = +10.8 ± 0.4 kcal/mol
  CC(C)(CO)COC=O   activation energy 84.4 ± 0.4 kcal/mol, ΔE = -15.4 ± 0.4 kcal/mol
  C=O.CC(CO)CC=O   activation energy 94.1 ± 0.4 kcal/mol, ΔE = +20.3 ± 0.4 kcal/mol


N[C@@H]1OC[C@@H](O)C=C1F
  N=C/C(F)=C\C(O)CO   activation energy 62.4 ± 0.7 kcal/mol, ΔE = +10.5 ± 0.7 kcal/mol
  NC1OC=CC=C1F.O   activation energy 74.3 ± 0.6 kcal/mol, ΔE = +6.3 ± 0.7 kcal/mol
  N[C@@H]1C(F)=COC[C@H]1O   activation energy 76.9 ± 2.1 kcal/mol, ΔE = +2.9 ± 0.6 kcal/mol
  NC1OCC=C=C1F.O   activation energy 81.0 ± 0.6 kcal/mol, ΔE = +55.2 ± 0.6 kcal/mol
  C=C(O)/C=C(/F)C(N)O   activation energy 84.4 ± 0.7 kcal/mol, ΔE = +3.1 ± 0.7 kcal/mol


C/C=C/C=O.CN(C)C1=CNS1
  C[C@@H](/C=C/[O-])[C@@H]1NSC1=[N+](C)C   activation energy 18.5 ± 0.9 kcal/mol, ΔE = +17.4 ± 0.8 kcal/mol